Loss of carbon monoxide, calculated (gas phase, no zero-point energy; closed-shell steps only; ±0.4 kcal/mol)

(barrier; kcal/mol)
- NCPC(=O)O → NCPO.[C-]#[O+]: 58.4
- CPC(=O)O → CPO.[C-]#[O+]: 59.2
- CPC(N)=O → CPN.[C-]#[O+]: 67.3
- CPC(C)=O → CPC.[C-]#[O+]: 70.9
- C=C1O[C][C@]2(N)C[C@H]12 → C=CC1=C(N)C1.[C-]#[O+]: 74.7
- CP[C@H]1CC[C@H](N)C1=O → CPCCCC=N.[C-]#[O+]: 87.1